Isomers by computed energy, kcal/mol (gas phase, electronic energies; best shapes found; machine-learned potential, ±0.6 kcal/mol)

C=CC(N)(Cl)CBr  0.0
N[C@@]1(CBr)C[C@@H]1Cl  7.6
C[C@@H]1N[C@]1(Cl)CBr  11.4

---

CB(C)N(C)C=O  0.0
CBN(C)C(C)=O  5.0
C[BH-]1CC(=O)[NH+]1C  33.6
C[BH-](C)N(C)C#[O+]  41.9

---

CC1(C)CC(O)=CCN1  0.0
C=C(O)CCN=C(C)C  13.9
CC1(C)C=C(O)[CH-]C[NH2+]1  50.3

---

N#C[C@@H]1C[C@]1(O)C#N  0.0
N=C1N=C=CC=C1O  30.9
N=C1N=C=CCC1=O  31.0
N#CN=C=CC[C]O  68.8

---

CCCNC(O)COC  0.0
CCCN(O)CCOC  36.7
CCC[NH+]([O-])CCOC  49.2

---

CCC1=C(Cl)SC(F)C1  0.0
CC/C(=C/CF)C(=S)Cl  17.6
CCC(/C=C\F)C(=S)Cl  18.0
CCC(/C=C/F)C(=S)Cl  18.4
CC[C@@]1(C(=S)Cl)C[C@H]1F  23.5